Calculated relative energies of isomers, kcal/mol (gas phase, electronic energies; best shapes found; machine-learned potential, ±0.6 kcal/mol)

| isomer | energy |
|---|---|
| C=N/C(S)=C(/C)N | 0 |
| C/C(N)=C1/NCS1 | 11 |
| C=[NH+]/C([S-])=C(/C)N | 17 |
| CC1(N)[C]NCS1 | 23 |
| CC(N)=C=[NH+]C[S-] | 42 |

| isomer | energy |
|---|---|
| CC(=O)c1cc[nH]n1 | 0 |
| O=CCc1cc[nH]n1 | 9 |
| c1cc(C2CO2)n[nH]1 | 31 |
| c1cc(C2CO2)[nH]n1 | 31 |
| OC/C=C1\C=CN=N1 | 44 |
| C1=C(C2CO2)N=NC1 | 58 |
| C1=C/C(=C2/CO2)NN1 | 78 |

| isomer | energy |
|---|---|
| Nc1cc(O)n[nH]1 | 0 |
| Nc1cc(O)[nH]n1 | 2 |
| NC1=N[NH2+]C([O-])=C1 | 17 |
| N=c1cc(O)[nH][nH]1 | 19 |
| NC1=CC(O)N=N1 | 29 |
| [NH-]C1=N[NH+]=C(O)C1 | 38 |

| isomer | energy |
|---|---|
| O=C(O)Cc1ccn[nH]1 | 0 |
| O=C(O)Cc1cc[nH]n1 | 1 |
| OC(O)=Cc1ccn[nH]1 | 21 |
| N=C=CC(=N)CC(=O)O | 25 |
| O=C(O)Cc1c[c-][nH+][nH]1 | 48 |

| isomer | energy |
|---|---|
| C=C1NC1(C)C(=O)OCBr | 0 |
| C#CN/C(C)=C(/O)OCBr | 27 |
| CC1=[NH+][C-]=CC1(O)OCBr | 41 |

| isomer | energy |
|---|---|
| C=C(/C=[NH+]/C)/N=C(\[O-])O | 0 |
| CNC1C/C1=N\C(=O)O | 17 |
| CNC1C=C1N=C(O)O | 29 |